Computed reactions, easiest found (electronic energies, gas phase; relative to separate molecules; products apart, ions in contact; closed-shell steps only; from a machine-learned potential)

Start: F.N#C/C=C/O
- N#CCC(O)F: ΔE = -68 ± 2 kJ/mol   activation energy 177 ± 2 kJ/mol  (addition)
- N=C(F)/C=C/O: ΔE = -23 ± 2 kJ/mol   activation energy 184 ± 2 kJ/mol  (addition)
- N=C=CC(O)F: ΔE = +43 ± 2 kJ/mol   activation energy 222 ± 2 kJ/mol  (addition)

Start: C=CC(C)O/N=C(\Cl)C(O)=S
- C=CC(C)O/N=C(\Cl)C(=O)S: ΔE = -19 ± 3 kJ/mol   activation energy 120 ± 3 kJ/mol  ([1,3] hydrogen shift)
- C/C=C\CC(Cl)(N=O)C(O)=S: ΔE = +44 ± 3 kJ/mol   activation energy 162 ± 3 kJ/mol  ([3,3] sigmatropic shift)
- C/C=C/CC(Cl)(N=O)C(O)=S: ΔE = +37 ± 3 kJ/mol   activation energy 162 ± 3 kJ/mol  ([3,3] sigmatropic shift)

Start: C=[N+](C)C(C)(C)C
- C=[N+](C)CC(C)C: ΔE = +11 ± 2 kJ/mol   activation energy 240 ± 2 kJ/mol
- C[N+]1=CCC1(C)C.[H][H]: ΔE = +127 ± 2 kJ/mol   activation energy 374 ± 2 kJ/mol  (loss of hydrogen)
- C.C=[N+]1CC1(C)C: ΔE = +153 ± 2 kJ/mol   activation energy 478 ± 3 kJ/mol  (loss of methane)

Start: C=CC(C#N)c1ccccc1
- N#C[C@H]1[C@@H]2C[C@@H]3C=C[C@@]12C=C3: ΔE = +262 ± 4 kJ/mol   activation energy 301 ± 3 kJ/mol
- C/C=C(\C#N)c1ccccc1: ΔE = -34 ± 3 kJ/mol   activation energy 325 ± 3 kJ/mol  ([1,3] hydrogen shift)

Start: CNC(=O)C1(CP)CC1
- C/N=C(/O)C1(CP)CC1: ΔE = +69 ± 3 kJ/mol   activation energy 209 ± 3 kJ/mol  ([1,3] hydrogen shift)
- CNC1(O)PCC12CC2: ΔE = +110 ± 3 kJ/mol   activation energy 238 ± 3 kJ/mol
- C=P.CNC(O)=C1CC1: ΔE = +266 ± 3 kJ/mol   activation energy 284 ± 3 kJ/mol
- CCC1(CP)O/C1=N\C: ΔE = +126 ± 3 kJ/mol   activation energy 288 ± 3 kJ/mol
- CNPCC1(C=O)CC1: ΔE = +50 ± 3 kJ/mol   activation energy 319 ± 3 kJ/mol
- C=C/C(CP)=C(\O)NC: ΔE = +73 ± 3 kJ/mol   activation energy 330 ± 3 kJ/mol
- CN(P)C(=O)C1(C)CC1: ΔE = +5 ± 3 kJ/mol   activation energy 387 ± 3 kJ/mol

Start: CS(=O)/C=C/C#N.P
- C[S+](O)[CH-]C(P)C#N: ΔE = +10 ± 2 kJ/mol   activation energy 150 ± 2 kJ/mol  (addition)
- CS(=O)/C=C/C(=N)P: ΔE = -30 ± 2 kJ/mol   activation energy 232 ± 2 kJ/mol  (addition)

Start: O=C(O)C(Cl)c1ccccc1
- Cl/C=C1\C=CC=CC1.O=C=O: ΔE = +91 ± 3 kJ/mol   activation energy 232 ± 3 kJ/mol  (loss of carbon dioxide)
- O=C(O)C=C1C=CC(Cl)C=C1: ΔE = +84 ± 3 kJ/mol   activation energy 284 ± 3 kJ/mol  ([1,5] shift of a group)
- ClCc1ccccc1.O=C=O: ΔE = -38 ± 3 kJ/mol   activation energy 314 ± 3 kJ/mol  (loss of carbon dioxide)
- O=C1O[C@H]2CC=CC=C2[C@H]1Cl: ΔE = +111 ± 3 kJ/mol   activation energy 332 ± 3 kJ/mol
- O=C1O[C@H]2CC=CC=C2[C@@H]1Cl: ΔE = +110 ± 3 kJ/mol   activation energy 332 ± 3 kJ/mol
- O=C1O[C@H]2C=CC=C[C@@H]2[C@@H]1Cl: ΔE = +132 ± 3 kJ/mol   activation energy 344 ± 3 kJ/mol

Start: CSC[S+]1[BH2-]C1C(S)Br
- Br.CSC[S+]1[BH2-]C1C=S: ΔE = +69 ± 3 kJ/mol   activation energy 130 ± 3 kJ/mol  (loss of hydrogen bromide)
- CSC[S+]1[BH2-]C(S)C1Br: ΔE = +12 ± 3 kJ/mol   activation energy 163 ± 3 kJ/mol
- BSCSC.S/C=C/Br: ΔE = +41 ± 3 kJ/mol   activation energy 176 ± 3 kJ/mol
- BSCSC.C=C(S)Br: ΔE = +43 ± 3 kJ/mol   activation energy 206 ± 3 kJ/mol
- CSC[S+]1[BH2-]SC(Br)C1: ΔE = -91 ± 3 kJ/mol   activation energy 269 ± 3 kJ/mol
- CSC[S+]1[BH2-]/C1=C/Br.S: ΔE = +101 ± 3 kJ/mol   activation energy 303 ± 3 kJ/mol  (loss of hydrogen sulfide)